Isomers, calculated energies in kcal/mol (gas phase, no zero-point energy; best shapes found)

O=C1CCCS1  0.0
CCC(=O)C=S  26.4 ± 0.4
CCC1SC1=O  26.5 ± 0.4
O=C1CCC1S  29.4 ± 0.4
O=CCCC=S  29.4 ± 0.4
OC1=C(S)CC1  39.1 ± 0.4
O[C@]12CC[C@H]1S2  42.2 ± 0.4
OC1=CCC1S  43.3 ± 0.4
[O+]#CCCC[S-]  74.0 ± 2.1

CCC1CCOC1=O  0.0
O=C1CCCCCO1  4.2 ± 0.3
O[C@]12CC[C@H]1CCO2  27.4 ± 0.3
O=C1CCC1CCO  29.3 ± 0.3
O=C=CCCCCO  35.2 ± 0.3
OCCC1CC=C1O  42.3 ± 0.3
OCCC1=C(O)CC1  42.6 ± 0.3